Lowest calculated barriers found (gas phase, electronic energies; products apart; closed-shell steps only)

C=CC(C/C=C/NC)OSS

| product | reaction energy (kJ/mol) | barrier (kJ/mol) | kind |
|---|---|---|---|
| CN/C=C/CC1OS(=S)C1C | -8 ± 3 | 97 ± 3 |  |
| C=CC(C/C=C/OSS)NC | +33 ± 3 | 179 ± 3 | [3,3] sigmatropic shift |
| C=CC(CC/C=N/C)OSS | -15 ± 3 | 273 ± 3 | [1,3] hydrogen shift |
| CN[C@H]1C=C[C@@H](OSS)CC1 | -68 ± 3 | 352 ± 3 |  |
| CNC1=CC[C@H](OSS)[C@H]1C | -94 ± 3 | 392 ± 3 |  |


CC(=O)N(F)CN

| product | reaction energy (kJ/mol) | barrier (kJ/mol) | kind |
|---|---|---|---|
| C/C(O)=N/F.C=N | +94 ± 2 | 149 ± 2 |  |
| C/C(=N\F)OCN | +29 ± 2 | 188 ± 2 | [1,3] shift of a group |
| C/C(O)=N\C=N.F | -137 ± 2 | 207 ± 2 | loss of hydrogen fluoride |
| CC(=O)/N=C/N.F | -187 ± 2 | 230 ± 2 | loss of hydrogen fluoride |


CC(=N)OC(=O)C1=COO1

| product | reaction energy (kJ/mol) | barrier (kJ/mol) | kind |
|---|---|---|---|
| CC(=N)OC(=O)C(=O)C=O | -317 ± 3 | 56 ± 9 | ring opening |
| CC#N.O=C(O)C1=COO1 | +2 ± 3 | 90 ± 3 |  |
| CC(=N)OC1=C(C=O)OO1 | +50 ± 3 | 149 ± 9 | [1,5] shift of a group |


NC1(Cl)OCP1

| product | reaction energy (kJ/mol) | barrier (kJ/mol) | kind |
|---|---|---|---|
| Cl.N=C1OCP1 | +30 ± 2 | 58 ± 2 | loss of hydrogen chloride |
| Cl.NC1=PCO1 | +24 ± 2 | 59 ± 2 | loss of hydrogen chloride |
| C=P.NC(=O)Cl | -38 ± 2 | 172 ± 2 | retro-[2+2] cycloaddition |
| C=O.NC(=P)Cl | +61 ± 2 | 173 ± 2 | retro-[2+2] cycloaddition |


C=CC(=C)C(C)(C)C(C)Cl

| product | reaction energy (kJ/mol) | barrier (kJ/mol) | kind |
|---|---|---|---|
| C=CC(=C)C(C)(C)C=C.Cl | +83 ± 3 | 242 ± 3 | loss of hydrogen chloride |
| C=CC(C)=C(C)C.C=CCl | +99 ± 3 | 256 ± 3 |  |
| C=C[C@]1(C)C[C@]1(C)[C@H](C)Cl | +17 ± 3 | 316 ± 9 |  |
| C=C1CCC(C)(Cl)C1(C)C | -83 ± 3 | 407 ± 3 |  |


OCN(C#CF)CF

| product | reaction energy (kJ/mol) | barrier (kJ/mol) | kind |
|---|---|---|---|
| C=NC#CF.C=O.F | +135 ± 2 | 144 ± 2 |  |
| C=O.FC=C=NCF | -8 ± 2 | 150 ± 2 | loss of formaldehyde |
| C=[N+](/[C-]=C(\O)F)CF | +25 ± 2 | 185 ± 2 | [1,4] shift of a group |
| C=[N+]([C-]=C(F)F)CO | +31 ± 2 | 210 ± 2 | [1,4] shift of a group |
| C=O.FC#CNCF | +77 ± 2 | 221 ± 2 | loss of formaldehyde |